Loss of formaldehyde, calculated reaction energy and barrier (gas phase, electronic energies; products apart; closed-shell steps only; machine-learned potential)

(reaction energy, barrier; kJ/mol)
- CC(C)NC(C)C=O → C=CNC(C)C.C=O: 116 ± 2, 330 ± 2
- CON/C(CF)=C(/C)N → C=O.CC(N)C(=N)CF: -86 ± 3, 90 ± 3
- CCOC(Cl)(CC)OCO → C=O.CCOC(O)(Cl)CC: 66 ± 3, 210 ± 3
- COC(F)(C#N)CCN → C=O.N=C=C(F)CCN: 203 ± 3, 297 ± 3
- CC/C(C)=C(/O)C(C)CO → C/C=C(\O)C(C)CC.C=O: 85 ± 2, 170 ± 2
- CC(CCO)C(=O)O → C=O.CC(C)C(=O)O: 81 ± 1, 399 ± 1